Calculated reactions (gas phase, electronic energies; relative to separate molecules; from a machine-learned potential)

Start: CCC(C)(CS)C(N)=O

| product | barrier (kJ/mol) |
|---|---|
| CC[C@]1(C)CS[C@@]1(N)O | 157 ± 3 |
| CCC(C)(CS)C(=N)O | 192 ± 3 |
| CCC1(C)CSC1=O.N | 194 ± 3 |
| C=S.CCC(C)C(N)=O | 338 ± 3 |
| CCC(C)CS.N=C=O | 376 ± 3 |


Start: CC1N=C(SC(F)=S)C1=C=O

| product | barrier (kJ/mol) |
|---|---|
| C/C=N/C(=C=C=O)SC(F)=S | 112 ± 3 |
| C/C=C(/C#N)C(=O)SC(F)=S | 161 ± 3 |
| CC=C=C=O.N#CSC(F)=S | 177 ± 9 |
| CC1=NC(SC(F)=S)=C1C=O | 301 ± 3 |


Start: CCCOP(C)OC=S

| product | barrier (kJ/mol) |
|---|---|
| C=POCCC.O=CS | 197 ± 3 |
| CCCOPC.O=C=S | 253 ± 3 |
| C=CC.CP(O)OC=S | 280 ± 3 |
| CC[C@H]1OP(C)O[C@@H]1S | 306 ± 3 |
| CC(C=S)COP(C)O | 374 ± 3 |


Start: C=C/C=C(C)\C=N/C

| product | barrier (kJ/mol) |
|---|---|
| C/C=C\C(C)=C=NC | 160 ± 2 |
| C=CC/C(C)=C\N=C | 164 ± 2 |
| C=C=C/C(C)=C\NC | 207 ± 2 |
| CC1=CN(C)CC=C1 | 231 ± 9 |


Start: S[C@H]1O[C@@H](Cl)[C@H]2C[C@H]21

| product | barrier (kJ/mol) |
|---|---|
| O[C@@H](Cl)[C@H]1C[C@H]1C=S | 178 ± 2 |


Start: COC(=O)/C=C\C=O.[CH2-][S+](C)C

| product | barrier (kJ/mol) |
|---|---|
| COC(=O)C(/C=C\[O-])C[S+](C)C | 42 ± 4 |


Start: C=CCN(C)C(N)CN

| product | barrier (kJ/mol) |
|---|---|
| C=CCNC.N=CCN | 223 ± 3 |
| C[C@H]1CN(C)[C@@H](CN)N1 | 231 ± 3 |
| C=CCNC.N/C=C\N | 290 ± 3 |
| C=CCN(C)[C-](N)C[NH3+] | 303 ± 3 |
| C=CCN(C)CN.C=N | 418 ± 3 |


Start: CNC(C)=C=C(Br)/C=C(\C)O

| product | barrier (kJ/mol) |
|---|---|
| C=C(O)/C=C(Br)\C=C(\C)NC | 109 ± 3 |
| C.CNC(C)=C=C(Br)C=C=O | 374 ± 3 |


Start: CC#COC(C)PC

| product | barrier (kJ/mol) |
|---|---|
| C/C=P/C.CC=C=O | 106 ± 2 |
| C=CPC.CC=C=O | 134 ± 2 |


Start: C#C[C@](C=O)(SC)[C@H](N)CO

| product | barrier (kJ/mol) |
|---|---|
| C=C=C(C=O)C(N)CO.C=S | 171 ± 3 |


Start: C=CC(F)(F)OC(C)OC

| product | barrier (kJ/mol) |
|---|---|
| C=CC(O)(F)F.C=COC | 223 ± 3 |
| CC=C(F)F.COC(C)=O | 232 ± 3 |
| C=C=C(F)OC(C)OC.F | 278 ± 3 |
| C=COC(F)(F)C=C.CO | 316 ± 3 |
| CC[C@H]1O[C@@H](C)OC1(F)F | 367 ± 3 |
| CC1OCCCC(F)(F)O1 | 407 ± 3 |
| C.C=CC(F)(F)OC(C)=O | 459 ± 3 |


Start: CC/C(C)=C(\CO)C(=O)Br

| product | barrier (kJ/mol) |
|---|---|
| Br.CC/C(C)=C1\COC1=O | 114 ± 3 |
| Br.C=C(CC)C(=C=O)CO | 164 ± 3 |
| C=C(CC)/C(CO)=C(\O)Br | 165 ± 3 |
| Br.C/C=C(\C)C(=C=O)CO | 188 ± 3 |
| C=O.CCC(C)=C=C(O)Br | 246 ± 3 |
| CC/C(C)=C1\COC1(O)Br | 251 ± 3 |